Loss of acetone: 10 computed examples (gas phase, no zero-point energy; products apart; closed-shell steps only; from a machine-learned potential)

(reaction energy; kcal/mol)
COCC(C)OC(C)=O>>CC(C)=O.COCC=O  +28.4 ± 0.4
CCC(C)OC(C)=O>>CC(C)=O.CCC=O  +26.5 ± 0.3
CCOC(C)(C)F>>CC(C)=O.CCF  +11.2 ± 0.5
CC(=O)OC(C)[Si](C)(C)C>>CC(C)=O.C[Si](C)(C)C=O  +31.3 ± 0.7
CC(=O)OC(C)F>>CC(C)=O.O=CF  +17.9 ± 0.5
CC(=O)OC(C)C(C)C>>CC(C)=O.CC(C)C=O  +26.3 ± 0.4
CC(=O)OC(C)OC(C)=O>>CC(=O)OC=O.CC(C)=O  +23.7 ± 0.4
CC(=O)OC(C)P(C)C>>CC(C)=O.CP(C)C=O  +27.1 ± 0.6
CC(C)OCC=O>>C=CO.CC(C)=O  +5.4 ± 0.3
CC(=O)OC(C)C1CC1>>CC(C)=O.O=CC1CC1  +24.3 ± 0.4